Calculated reactions (electronic energies, gas phase; closed-shell steps only; machine-learned potential, ±0.03 eV)

O=CCC1=C[NH:2]NCC1=[CH2:1]>>O=CCC1=C([CH3:1])CN[N:2]=C1
broken N2–H3; formed C1–H3
barrier 2.72 eV, reaction energy -0.39 eV

C=C1[CH2:1][NH:2][NH:3]C=[C:4]1CC=O>>C=C([CH:1]=[NH:2])[CH:4](C=[NH:3])CC=O
broken C1–H5, N2–N3; formed C4–H5
barrier 3.04 eV, reaction energy -0.38 eV

C=C1C(CC=O)=C[NH:2]N[CH2:1]1>>C=C1C(CC=O)=C[NH2+:2]N[CH-:1]1
broken C1–H3; formed N2–H3
barrier 3.15 eV, reaction energy 2.96 eV